Calculated start, saddle point and product (gas phase, no zero-point energy; ±0.9 kcal/mol)

CS(=O)C1=CC1c1ccc(Cl)cc1 → [CH2-][S+](O)C1=CC1c1ccc(Cl)cc1 ([1,3] hydrogen shift)

Start (Å)
C 2.07 -0.85 -1.32
C 1.12 -1.65 -0.94
C 0.67 -0.34 -1.54
S 0.59 -3.20 -0.31
C -0.40 -2.47 1.01
O 1.74 -3.88 0.32
C 0.07 0.71 -0.67
C -1.05 1.42 -1.11
C -1.65 2.39 -0.32
C -1.11 2.66 0.93
Cl -1.85 3.86 1.94
C 0.01 1.98 1.39
C 0.59 1.01 0.59
H 3.11 -0.64 -1.41
H 0.27 -0.36 -2.55
H -0.87 -3.31 1.53
H 0.26 -1.93 1.68
H -1.15 -1.81 0.58
H -1.46 1.21 -2.09
H -2.51 2.94 -0.66
H 0.41 2.21 2.37
H 1.46 0.48 0.94

Saddle point (Å), 51.7 kcal/mol above the start
C 2.02 -0.80 -1.05
C 1.05 -1.60 -0.76
C 0.65 -0.33 -1.47
S 0.51 -3.12 -0.11
C 0.11 -2.65 1.53
O 1.81 -3.84 0.39
C -0.07 0.76 -0.75
C -1.21 1.32 -1.33
C -1.91 2.33 -0.69
C -1.46 2.79 0.54
Cl -2.32 4.06 1.35
C -0.33 2.25 1.14
C 0.36 1.24 0.49
H 3.07 -0.57 -1.03
H 0.39 -0.41 -2.52
H -0.76 -3.20 1.88
H 1.46 -3.41 1.45
H 0.02 -1.58 1.67
H -1.55 0.96 -2.29
H -2.79 2.77 -1.14
H 0.01 2.63 2.09
H 1.24 0.82 0.95

Product (Å), 30.8 kcal/mol from the start
C 1.98 -0.94 -1.15
C 1.00 -1.69 -0.76
C 0.58 -0.43 -1.47
S 0.43 -3.11 0.06
C -0.70 -2.51 1.04
O 1.98 -3.53 0.67
C -0.03 0.69 -0.72
C -1.11 1.39 -1.27
C -1.73 2.42 -0.57
C -1.26 2.76 0.69
Cl -2.03 4.04 1.57
C -0.18 2.10 1.25
C 0.42 1.07 0.55
H 3.03 -0.72 -1.19
H 0.24 -0.52 -2.50
H -1.38 -3.25 1.44
H 2.30 -2.80 1.22
H -0.60 -1.54 1.50
H -1.47 1.11 -2.25
H -2.57 2.95 -1.00
H 0.17 2.38 2.23
H 1.26 0.55 0.99

Bond lengths, start to saddle to product (Å; atoms in order): C5–H17 1.09, 1.55, 3.02; O6–H17 2.79, 1.20, 0.97